[R]C1CS1 with acetaldehyde enolate: calculated barriers for 17 substituents R (electronic energies, gas phase; relative to the pair in contact; lowest routes found; ±0.6 kcal/mol)

R = chloro: C=C[O-].ClC1CS1 → C=COC(Cl)C[S-]

| R | barrier (kcal/mol) | reaction energy (kcal/mol) |
|---|---|---|
| acetyl | 6 | -10 |
| H | 8 | -13 |
| formyl | 8 | -11 |
| cyclobutyl | 10 | -12 |
| dihydroxyboryl | 11 | -8 |
| trifluoromethoxy | 11 | -20 |
| 4-pyridyl | 12 | -9 |
| 2-furyl | 12 | -8 |
| cyclopropyl | 13 | -11 |
| methoxymethyl | 13 | -12 |
| dimethylphosphino | 13 | -7 |
| trimethylsilyl | 13 | -6 |
| 2-thienyl | 14 | -10 |
| isopropyl | 15 | -11 |
| chloro | 15 | -16 |
| bromo | 16 | -13 |
| methylsulfinyl | 18 | -10 |